Calculated start, saddle point and product (gas phase, no zero-point energy; machine-learned potential, ±0.6 kcal/mol)

CC(=O)OC(=O)C(N)O → C[C@]1(O)N[C@H](O)C(=O)O1

Start (Å)
C -0.24 -2.49 -0.85
C 0.01 -1.51 0.25
O -0.57 -1.42 1.28
O 1.11 -0.72 -0.06
C 1.20 0.56 0.41
O 2.27 1.06 0.55
C -0.11 1.34 0.59
N -0.96 1.10 -0.54
O 0.22 2.69 0.78
H -0.58 -1.93 -1.72
H 0.69 -2.99 -1.12
H -0.99 -3.20 -0.54
H -0.61 0.95 1.47
H -0.59 1.60 -1.35
H -1.88 1.47 -0.36
H 1.18 2.75 0.85

Saddle point (Å), 39.3 kcal/mol above the start
C -0.14 -1.69 -1.23
C -0.28 -1.08 0.14
O -1.05 -1.67 1.02
O 1.09 -0.78 0.61
C 1.30 0.51 0.84
O 2.35 1.01 1.14
C 0.04 1.33 0.58
N -0.94 0.33 0.19
O 0.23 2.22 -0.48
H 0.47 -1.08 -1.89
H 0.33 -2.67 -1.12
H -1.13 -1.83 -1.66
H -0.28 1.84 1.49
H -1.46 0.60 -0.63
H -1.49 -0.37 1.02
H 1.10 2.62 -0.36

Product (Å), -1.8 kcal/mol from the start
C -0.16 -1.41 -1.23
C -0.36 -0.92 0.19
O -1.10 -1.86 0.87
O 0.94 -0.77 0.82
C 1.25 0.53 0.96
O 2.28 0.93 1.40
C 0.11 1.36 0.39
N -0.94 0.41 0.34
O 0.46 1.81 -0.92
H 0.46 -0.71 -1.77
H 0.31 -2.39 -1.20
H -1.13 -1.50 -1.71
H -0.13 2.21 1.03
H -1.65 0.61 -0.36
H -1.36 -1.46 1.70
H 1.17 2.45 -0.83

Changing bonds at start, saddle and product (Å; atoms numbered as listed): N8-H15 1.01, 1.21, 2.35; C2-N8 2.90, 1.56, 1.46; O3-H15 3.58, 1.37, 0.96